Computed reactions and barriers (gas phase, no zero-point energy; relative to separate molecules; products apart, ions in contact)

reactant: C1C2NO[CH:3]=[C:4]12.[SiH3][C:1]1=C[CH2:2]O1
product: [SiH3][C@@:1]1([C@@H:3]2ON[C@H]3C[C@H:4]32)C=[CH:2]O1
bonds: broken C2–H5; formed C1–C3, H5–C4
reaction energy: -62.9 ± 0.8 kcal/mol
barrier: 19.7 ± 0.8 kcal/mol

reactant: CN(CC=N)[CH:2]([CH3:1])[Br:3]
product: CN(CC=N)[CH:2]=[CH2:1].[BrH:3]
bonds: broken C1–H4, C2–Br3; formed Br3–H4
reaction energy: 24.0 ± 0.6 kcal/mol
barrier: 24.6 ± 0.6 kcal/mol

reactant: C[CH:1](Br)[N:2](C)[CH2:3]C=[NH:4]
product: C(=[CH2:3])[NH2:4].C/[C:1](Br)=[N:2]/C
bonds: broken C1–H5, N2–C3; formed N4–H5
reaction energy: 13.1 ± 0.6 kcal/mol
barrier: 66.6 ± 0.6 kcal/mol

reactant: C[CH:1]([Br:2])[N:3](C)[CH2:4]C=N
product: C/[CH:1]=[N:3]/C.N=C[CH2:4][Br:2]
bonds: broken C1–Br2, N3–C4; formed Br2–C4
reaction energy: 18.8 ± 0.6 kcal/mol
barrier: 74.7 ± 0.7 kcal/mol

reactant: CC(Br)N(C)[CH2:1][CH:2]=[NH:3]
product: CC(Br)N(C)[CH3:1].[CH:2]#[N:3]
bonds: broken C1–C2, N3–H4; formed C1–H4
reaction energy: 8.2 ± 0.6 kcal/mol
barrier: 88.0 ± 0.6 kcal/mol

reactant: N[CH:6]1[N:4](C#[CH:3])[O:5]1.OO[C:1]1=[CH:2]CC1
product: N[CH:6]=[O:5].OO[C@:1]12CC[C@H:2]1[C@H:3]2C#[N:4]
bonds: broken N4–O5, N4–C6; formed C1–C3, C2–C3
reaction energy: -103.0 ± 0.8 kcal/mol
barrier: 14.2 ± 2.2 kcal/mol

reactant: COP(=O)(OC)O[CH2:1][SiH3-:2][OH:3]
product: COP(=O)(OC)O[CH3:1].[SiH3:2][O-:3]
bonds: broken C1–Si2, O3–H4; formed C1–H4
reaction energy: -15.4 ± 0.7 kcal/mol
barrier: 16.6 ± 0.7 kcal/mol

reactant: COP(=O)(OC)[O:2][CH2:1][SiH3-:3][OH:4]
product: COP(=O)(OC)[O:2][SiH3-:3][CH2:1][OH:4]
bonds: broken C1–O2, Si3–O4; formed C1–O4, O2–Si3
reaction energy: -17.2 ± 0.7 kcal/mol
barrier: 23.7 ± 0.7 kcal/mol

reactant: CO[P:3](=O)(OC)[O:2][CH2:1][SiH3-:4]O
product: CO[P:3]([O-])OC.O[SiH3:4].[CH2:1]=[O:2]
bonds: broken C1–Si4, O2–P3
reaction energy: 27.3 ± 0.8 kcal/mol
barrier: 64.9 ± 0.7 kcal/mol